Calculated relative energies of isomers, kcal/mol (gas phase, no zero-point energy; best shapes found)

CC1N=C(C(C)C)CN1  0.0
CC(C)=C1CNC(C)N1  7.0 ± 0.6
C/C=N/C(C=N)C(C)C  14.3 ± 0.6
C=NC(C)/N=C/C(C)C  20.1 ± 0.6

C[C@@H]1CN=C1[C@@H](C)O  0.0
C=N/C(=C/C)C(C)O  0.2 ± 0.6
C/C(O)=C1\NCC1C  5.7 ± 0.6

NC1CN=C1O  0.0
NCC1NC1=O  9.5 ± 0.4
NCC1N=C1O  18.6 ± 0.4
O[C@@]12NC[C@@H]1N2  26.0 ± 0.4
OC1=[NH+][CH-]CN1  37.8 ± 0.4

C=CC(=C)/C=C/C  0.0
C/C=C1\C=C(C)C1  5.3 ± 0.3
C=CC1=CC(C)C1  6.0 ± 0.3
C/C=C1/C[C@@H]2C[C@H]12  15.2 ± 0.3
C/C=C1/[C@@H]2[C@H](C)[C@H]12  31.5 ± 0.3
C[C@@H]1CC2=CC[C@@H]21  38.3 ± 0.3

CC(Br)C1=C(Cl)CCO1  0.0
CC(Br)/C(Cl)=C1/CCO1  17.2 ± 0.6
C/C=C(/Cl)C1(Br)CCO1  19.9 ± 0.6

CC(CC=O)N=C=O  0.0
O=CCC1CC(=O)N1  7.3 ± 0.6
O=C1CC(/C=C/O)N1  15.9 ± 0.6
O=CCC1CC(O)=N1  24.1 ± 0.6
O=C1C[C@@H]2C[C@@H](O)N12  30.6 ± 0.6